Computed reactions, easiest found (gas phase, no zero-point energy; reactants and products apart; closed-shell steps only)

{"reactant": "C[C@H]1NP2C=C[C@]1(C)C2(F)F", "reactions_kcal_mol": [{"product": "CC1=CC=PC1(F)F.CC=N", "barrier": 44.8, "reaction_energy": 37.4, "error": 0.8, "type": "retro-[4+2] cycloaddition"}, {"product": "C/C=N/P1CC=C(C)C1(F)F", "barrier": 59.1, "reaction_energy": 7.1, "error": 0.8}, {"product": "C=CC1(C)C=CP(N)C1(F)F", "barrier": 72.9, "reaction_energy": 8.0, "error": 0.8}, {"product": "C[C@]12[C@@H]3C[C@H]1NP(C3)C2(F)F", "barrier": 76.4, "reaction_energy": -0.9, "error": 2.2}]}

{"reactant": "C[C@H]1C[C@@H]1C#CCl", "reactions_kcal_mol": [{"product": "C/C=C/CC#CCl", "barrier": 64.1, "reaction_energy": -5.2, "error": 2.1}, {"product": "C=C(C)C=C=CCl", "barrier": 90.3, "reaction_energy": -15.5, "error": 0.5}]}

{"reactant": "C=COPCC.CCOC(=S)S", "reactions_kcal_mol": [{"product": "CCOC(=S)SC(C)OPCC", "barrier": 16.9, "reaction_energy": -23.6, "error": 0.8, "type": "addition"}, {"product": "C=COP(CC)SC(S)OCC", "barrier": 47.3, "reaction_energy": -21.6, "error": 0.9, "type": "addition"}, {"product": "CCCC(S)OPCC.O=C=S", "barrier": 64.2, "reaction_energy": -40.9, "error": 0.9}, {"product": "CCOCC(OPCC)C(=S)S", "barrier": 65.4, "reaction_energy": -10.0, "error": 0.8}, {"product": "CCPO[C@H](C)[C@@H](C)OC(=S)S", "barrier": 85.6, "reaction_energy": -26.1, "error": 2.2, "type": "addition"}]}

{"reactant": "NCCCC(N)(F)Br", "reactions_kcal_mol": [{"product": "Br.N=C(F)CCCN", "barrier": 20.4, "reaction_energy": 11.8, "error": 0.6, "type": "loss of hydrogen bromide"}, {"product": "F.N=C(Br)CCCN", "barrier": 45.8, "reaction_energy": 10.7, "error": 0.6, "type": "loss of hydrogen fluoride"}, {"product": "F.NCC/C=C(\\N)Br", "barrier": 51.6, "reaction_energy": 18.6, "error": 0.6, "type": "loss of hydrogen fluoride"}, {"product": "C=CCC(N)(F)Br.N", "barrier": 71.6, "reaction_energy": 15.6, "error": 0.6, "type": "loss of ammonia"}, {"product": "Br.NCC/C=C(/N)F", "barrier": 77.0, "reaction_energy": 22.5, "error": 0.6, "type": "loss of hydrogen bromide"}]}

{"reactant": "C=C(N)P(C)C.N=C=C(O)SF", "reactions_kcal_mol": [{"product": "CP(C)C(=N)C/C(N)=C(\\O)SF", "barrier": 7.8, "reaction_energy": -43.9, "error": 0.8, "type": "addition"}, {"product": "CP(C)C(N)COC(=C=N)SF", "barrier": 55.8, "reaction_energy": -10.2, "error": 0.8, "type": "addition"}]}

{"reactant": "CC/C=C/OCl.CCc1cnno1", "reactions_kcal_mol": [{"product": "CC[C@H]1[C@H](OCl)[C@@]2(CC)C=NN1O2", "barrier": 35.5, "reaction_energy": 5.4, "error": 0.9, "type": "[4+2] cycloaddition"}, {"product": "CC[C@H]1[C@H](OCl)N2N=C[C@@]1(CC)O2", "barrier": 38.3, "reaction_energy": 9.1, "error": 1.0, "type": "[4+2] cycloaddition"}, {"product": "C/C=C\\[C@H](OCl)[C@]1(CC)CN=NO1", "barrier": 50.2, "reaction_energy": -6.1, "error": 0.9, "type": "addition"}]}

{"reactant": "NC/C(N)=C/O.ON1CCC1=S", "reactions_kcal_mol": [{"product": "NC[C@](N)(C=O)S[C@@H]1CCN1O", "barrier": 25.0, "reaction_energy": -15.5, "error": 0.9, "type": "addition"}]}

{"reactant": "C1=CNOC1.C=NC(C)Br", "reactions_kcal_mol": [{"product": "Br.C/C=N/CC1C=NOC1", "barrier": 20.3, "reaction_energy": -21.6, "error": 0.7}, {"product": "C/C(Br)=N\\CC1CNOC1", "barrier": 32.6, "reaction_energy": -26.6, "error": 0.7, "type": "addition"}, {"product": "C/C=N/C[C@H]1NOC[C@H]1Br", "barrier": 36.7, "reaction_energy": -27.1, "error": 0.8}, {"product": "C[C@H](Br)N(C)[C@H]1C=CON1", "barrier": 38.9, "reaction_energy": -25.6, "error": 0.8, "type": "addition"}]}